Calculated relative energies of isomers, kcal/mol (gas phase, electronic energies; best shapes found; ±0.7 kcal/mol)

| isomer | energy |
|---|---|
| CS(=O)(=O)[C@H]1C(=O)N[C@H]1[SiH3] | 0 |
| CS(=O)(=O)[C@H]1C(O)=N[C@H]1[SiH3] | 17 |
| CS(=O)([O-])=CC(=O)/[NH+]=C/[SiH3] | 20 |
| CS(=O)(=O)C1=C(O)NC1[SiH3] | 21 |
| C[SH]1(=O)O[SiH2]C2NC(=O)C21 | 31 |
| C=S(=O)(O)C1C(=O)NC1[SiH3] | 46 |
| C=S1(=O)OC2(O)NC([SiH3])C21 | 70 |

---

| isomer | energy |
|---|---|
| O=C1CC(F)CN1 | 0 |
| CC(CF)N=C=O | 11 |
| O=C1CC(CF)N1 | 20 |
| OC1=NC(CF)C1 | 35 |